Computed reactions, easiest found (gas phase, no zero-point energy; relative to separate molecules; machine-learned potential, ±3 kJ/mol)

{"reactant": "C=CC.c1ccncc1", "reactions_kj_mol": [{"product": "C[C@@H]1C[C@@H]2C=C[C@H]1C=N2", "barrier": 127, "reaction_energy": -22, "type": "[4+2] cycloaddition"}, {"product": "C[C@@H]1C[C@H]2C=C[C@@H]1C=N2", "barrier": 128, "reaction_energy": -22, "type": "[4+2] cycloaddition"}, {"product": "C[C@@H]1C[C@@H]2C=C[C@H]1N=C2", "barrier": 128, "reaction_energy": -22, "type": "[4+2] cycloaddition"}, {"product": "C=CCC1C=CC=CN1", "barrier": 195, "reaction_energy": 40, "type": "addition"}, {"product": "C=CCC1CC=CC=N1", "barrier": 217, "reaction_energy": 36, "type": "addition"}, {"product": "C=CCC1C=NC=CC1", "barrier": 222, "reaction_energy": 43, "type": "addition"}, {"product": "C=CCC1C=CC=NC1", "barrier": 226, "reaction_energy": 43, "type": "addition"}, {"product": "C/C=C/C1C=CCC=N1", "barrier": 236, "reaction_energy": 37, "type": "addition"}]}


{"reactant": "C=C(C)[Si](C)(C)C.C=CO", "reactions_kj_mol": [{"product": "C=C(CCCO)[Si](C)(C)C", "barrier": 157, "reaction_energy": -78, "type": "addition"}, {"product": "C=C(CC(C)O)[Si](C)(C)C", "barrier": 161, "reaction_energy": -100, "type": "addition"}, {"product": "C=COCC(C)[Si](C)(C)C", "barrier": 229, "reaction_energy": -59, "type": "addition"}, {"product": "C=C(C)[Si](C)(C)CC(C)O", "barrier": 374, "reaction_energy": -87, "type": "addition"}]}